Computed activation energies (electronic energies, gas phase; relative to separate molecules; closed-shell steps only)

COC1=C(N)CCC1C
1. C.COC1=CCC=C1N; Ea = 78 ± 1 kcal/mol

CCN(N)/C(COS)=C(\C)N
1. C=C(C(C)=N)N(N)CC.OS; Ea = 30 ± 1 kcal/mol
2. C=C(N)/C(COS)=N/CC.N; Ea = 47 ± 2 kcal/mol
3. C/C(N)=C(/COS)NN.C=C; Ea = 73 ± 1 kcal/mol

CC(C)(C)CO/C(O)=C\O
1. CC(C)(C)CO.O=C=CO; Ea = 47 ± 1 kcal/mol
2. CC1(C)COC(O)(CO)C1; Ea = 92 ± 1 kcal/mol
3. C=O.CC(C)(C)/C(O)=C\O; Ea = 131 ± 1 kcal/mol

COC/C=C(\C)Cl
1. C=CC(C)Cl.C=O; Ea = 51 ± 1 kcal/mol
2. C.C/C(Cl)=C\C=O; Ea = 89 ± 2 kcal/mol

CC(=O)/C=C/CCO.[CH2-][S+](C)C
1. [CH2-][S+](C)CC(CCCO)C(C)=O; Ea = 35 ± 1 kcal/mol

C=C/C(=C\SN)CC
1. C/C=C(\[CH-][S+]=N)CC; Ea = 32 ± 1 kcal/mol
2. CCC1=CCC1SN; Ea = 49 ± 1 kcal/mol
3. CC/C(C=S)=C/CN; Ea = 63 ± 1 kcal/mol
4. C=C/C(C=S)=C/C.N; Ea = 63 ± 1 kcal/mol

CC1=NSP(C)CC1
1. C=PCCC(C)N=S; Ea = 61 ± 2 kcal/mol
2. CC1=CC[PH](C)=S=N1; Ea = 66 ± 1 kcal/mol

C=C1C=NC(Br)CN1C
1. CN1CC=NC=C1CBr; Ea = 43 ± 1 kcal/mol
2. C=C1[CH-]N=C(Br)C[NH+]1C; Ea = 65 ± 1 kcal/mol
3. CC1=CN=C(Br)CN1C; Ea = 74 ± 1 kcal/mol

C[C@]1(C2(F)CC2)O[C@H]1O
1. CC(O)(C=O)C1(F)CC1; Ea = 39 ± 1 kcal/mol
2. C=C(C(O)O)C1(F)CC1; Ea = 57 ± 1 kcal/mol
3. CC(C(=O)O)C1(F)CC1; Ea = 60 ± 2 kcal/mol
4. CC(O)C(=O)C1(F)CC1; Ea = 63 ± 1 kcal/mol
5. C[C@]1(C2=CC2)O[C@H]1O.F; Ea = 78 ± 1 kcal/mol

C=NC(CC)OC(=C)Cl
1. CC/C=N\CCC(=O)Cl; Ea = 28 ± 1 kcal/mol
2. C=N/C=C/C.CC(=O)Cl; Ea = 37 ± 1 kcal/mol
3. CC/C=N/CCC(=O)Cl; Ea = 41 ± 1 kcal/mol
4. C=N[C]CC.CC(=O)Cl; Ea = 45 ± 1 kcal/mol
5. C=C.C=C(Cl)O/C=N\C; Ea = 58 ± 1 kcal/mol

CO/C=C1\OC=COC1NN
1. CO/C=C(/C=N/N)OCC=O; Ea = 33 ± 1 kcal/mol
2. CO/C=C1\O[C@H](C=O)[C@@H]1NN; Ea = 42 ± 1 kcal/mol
3. CO/C=C1\OC[C@H]2NN[C@@H]1O2; Ea = 66 ± 1 kcal/mol
4. CO/C=C\O/C=C\O/C=N/N; Ea = 84 ± 1 kcal/mol

FC1=C=NC=C2C=CC12
1. C#C/C=C\C=C(/F)C#N; Ea = 22 ± 1 kcal/mol
2. F[C@]12C3=N[C@H]3C3=C[C@H]1[C@@H]32; Ea = 55 ± 1 kcal/mol
3. FC1=C=NC=C=C/C=C/1; Ea = 58 ± 2 kcal/mol